Calculated reaction energies (gas phase, no zero-point energy; products apart; closed-shell steps only; ±0.6 kcal/mol)

F[C:2]1=C([OH:1])CCCO1>>F[CH:2]1OCCCC1=[O:1]
broken O1-H3; formed C2-H3
reaction energy -12.4 kcal/mol

FC1=[C:2]([OH:1])[CH2:3]CCO1>>FC1=[C:2]=[CH:3]CCO1.[OH2:1]
broken O1-C2, C3-H4; formed O1-H4
reaction energy 52.0 kcal/mol

C[C:1](C)=C1SC[CH:3]([CH3:4])[CH2:2]1>>C[CH:1](C)C(SC[CH:3]=[CH2:4])=[CH2:2]
broken C2-C3, C4-H5; formed C1-H5
reaction energy 25.7 kcal/mol

CC(C)=[C:1]1CC(C)[CH2:2][S:3]1>>CC(C)=[CH:1]CC(C)[CH:2]=[S:3]
broken C1-S3, C2-H4; formed C1-H4
reaction energy 21.2 kcal/mol